Partners for CC(C)C=C=O: lowest computed barriers found (gas phase, electronic energies; relative to separate molecules; machine-learned potential, ±2 kJ/mol)

barrier and reaction energy in kJ/mol
hydrogen bromide → CC(C)CC(=O)Br   38   -129
isoprene → C=C(C)[C@@H]1CC(=O)[C@@H]1C(C)C   81   -98
formonitrile oxide → CC(C)/C=C1/OC=NO1   89   -158
boron trifluoride → CC(C)/C=C(/F)OB(F)F   104   -6
cyclopentadiene → CC(C)[C@@H]1C(=O)[C@@H]2C=C[C@H]1C2   113   -137
pyridine → CC(C)/C=C1\O[C@@H]2C=C[C@H]1C=N2   148   45